[1,4] shift of a group, calculated reaction energy (gas phase, electronic energies; closed-shell steps only; machine-learned potential)

(reaction energy; kJ/mol)
[OH+]=C/C=C/C(F)F | OC(F)/C=C/[CH+]F | 80 ± 2
O=C(O)/C=C\C=[OH+] | [O+]#C/C=C\C(O)O | 31 ± 1
C[C@]12CN[C@H]1C(=S)SC=N2 | CC12C[NH+](C=N1)C2C(=S)[S-] | 144 ± 3
NC#CC1([SiH3])CC1 | [SiH3][NH2+]C#C[C-]1CC1 | 223 ± 2
CO/C(Cl)=C\N=O | C/[N+]([O-])=C\C(=O)Cl | -124 ± 2
NC(=O)/C=C/C=[OH+] | NC(O)/C=C/C#[O+] | 52 ± 2
CCN/N=C(/N)SC | CC[NH+](C)/N=C(/N)[S-] | -21 ± 2
CC(C)(C)N=C=C=O | CC([O-])=C=[N+]=C(C)C | -30 ± 2